Easiest reactions found, calculated (gas phase, no zero-point energy; relative to separate molecules; from a machine-learned potential, ±0.8 kcal/mol)

CC[SiH2]C=S.O=C(Cl)SC=S

| product | reaction energy (kcal/mol) | barrier (kcal/mol) | kind |
|---|---|---|---|
| CC/[SiH]=C\SC(S)SC(=O)Cl | -7.1 | 15.9 | addition |
| CC[SiH2]C(=S)SCSC(=O)Cl | -36.0 | 28.0 | addition |
| CC[Si@H](C=S)O[C@@H](Cl)SC=S | -36.2 | 34.9 | addition |
| CC/[SiH]=C\SOC(Cl)SC=S | 23.9 | 35.5 | addition |